Calculated reactions (gas phase, no zero-point energy; relative to separate molecules; machine-learned potential, ±2 kJ/mol)

CO[CH:1]=[C:2]=O.[SH2:3]>>CO[CH2:1][C:2](=O)[SH:3]
broken S3–H4; formed C1–H4, C2–S3
Ea = 101 kJ/mol

COC=[C:1]=[O:2].[SH2:3]>>CO/C=[C:1](\[OH:2])[SH:3]
broken S3–H4; formed C1–S3, O2–H4
Ea = 124 kJ/mol


C[C:1](NN)([OH:2])[S:3]S>>C[C:1](NN)=[O:2].S[SH:3]
broken C1–S3, O2–H4; formed S3–H4
Ea = 91 kJ/mol

C[C:1](O)([NH:2]N)[S:3]S>>C/[C:1](O)=[N:2]/N.S[SH:3]
broken C1–S3, N2–H4; formed S3–H4
Ea = 130 kJ/mol